Calculated barriers (gas phase, electronic energies; relative to separate molecules; machine-learned potential)

Reactions of CC1=C[C@@H](F)[C@@H]2CN12
- CC1=NCC=C(F)C1: barrier 51.7 ± 0.6 kcal/mol
- CC1=NC(C)C(F)=C1: barrier 62.5 ± 2.1 kcal/mol


Reactions of CN=C=C(F)Cl.O=C=C(O)F
- CN/C(C(=O)C(=O)F)=C(/F)Cl: barrier 3.4 ± 0.8 kcal/mol


Reactions of C=C(C)OC(F)=C=NCNCl
- C=C(C)/[O+]=C(\F)C#N.C=N.[Cl-]: barrier 39.6 ± 2.2 kcal/mol
- C#CC.O=C(F)/C=N\CNCl: barrier 44.8 ± 0.8 kcal/mol
- C=C=C.O=C(F)/C=N/CNCl: barrier 45.7 ± 0.8 kcal/mol
- C=C(C)OC(F)=C=N.C=NCl: barrier 55.6 ± 0.8 kcal/mol
- C=C(C)OC(F)=C=NC=N.Cl: barrier 58.1 ± 2.1 kcal/mol


Reactions of C=CC(OC=N)C(=O)OC
- COC(=O)/C=C/CNC=O: barrier 38.6 ± 0.7 kcal/mol
- C=C[C@@H]1OC=N[C@@]1(O)OC: barrier 50.3 ± 0.7 kcal/mol
- COC(=O)[C@@H]1OC=N[C@@H]1C: barrier 59.4 ± 0.7 kcal/mol
- COC(=O)[C@@H]1OC=N[C@H]1C: barrier 59.8 ± 0.7 kcal/mol
- C#N.C=CC(O)C(=O)OC: barrier 66.9 ± 0.7 kcal/mol
- C=CC(O)C(=O)OC.[C-]#[NH+]: barrier 69.4 ± 0.7 kcal/mol


Reactions of C=CC(OC=N)C(F)F
- O=CNC/C=C/C(F)F: barrier 40.5 ± 0.6 kcal/mol
- C/C=C/C(F)F.N=C=O: barrier 52.8 ± 0.6 kcal/mol
- C[C@@H]1N=CO[C@@H]1C(F)F: barrier 58.5 ± 0.7 kcal/mol
- C=CC=C(F)F.NC=O: barrier 58.8 ± 0.6 kcal/mol
- C=C/C(=C/F)OC=N.F: barrier 70.8 ± 0.7 kcal/mol


Reactions of C#CCC(C=C)OC=N
- C#C/C=C/C=C.NC=O: barrier 42.4 ± 0.6 kcal/mol
- C#CC[C@@H]1OC=N[C@H]1C: barrier 58.2 ± 0.6 kcal/mol
- C#CCC=C=C.NC=O: barrier 59.6 ± 0.6 kcal/mol
- C#CCC1=CCC(N)O1: barrier 63.9 ± 0.7 kcal/mol
- C=CC1(OC=N)CC1=C: barrier 74.0 ± 2.1 kcal/mol